Calculated reactions (gas phase, no zero-point energy; relative to separate molecules; products apart, ions in contact; closed-shell steps only)

C[Si](C)(C)[CH:1](C)Cl.[O+](=[O:2])[O-:3]>>C[Si](C)(C)[C:1](C)(Cl)[O:2]O[OH:3]
broken C1–H4; formed C1–O2, H4–O3
Ea = 77 ± 9 kJ/mol, ΔE = -202 ± 3 kJ/mol

C[Si](C)(C)C(Cl)[CH3:1].[O+](=[O:2])[O-:3]>>C[Si](C)(C)C(Cl)[CH2:1][O:2]O[OH:3]
broken C1–H4; formed C1–O2, H4–O3
Ea = 107 ± 9 kJ/mol, ΔE = -181 ± 3 kJ/mol

CC(Cl)[Si:1](C)(C)[CH3:2].[O+](=[O:3])[O-:4]>>CC(Cl)[Si:1](C)(C)[O:4]O[O:3][CH3:2]
broken Si1–C2; formed Si1–O4, C2–O3
Ea = 131 ± 9 kJ/mol, ΔE = -264 ± 3 kJ/mol

CC(=O)N[CH:1](C)Cl.[O+](=[O:2])[O-:3]>>CC(=O)N[C:1](C)(Cl)[O:2]O[OH:3]
broken C1–H4; formed C1–O2, H4–O3
Ea = 96 ± 9 kJ/mol, ΔE = -191 ± 3 kJ/mol

ClCC[CH:1]=[CH2:2].[O+](=[O:3])[O-:4]>>ClCC[CH:1]1[CH2:2][O:3]O[O:4]1
formed C1–O4, C2–O3
Ea = 14 ± 2 kJ/mol, ΔE = -238 ± 3 kJ/mol

C=CC[CH2:1]Cl.[O+](=[O:2])[O-:3]>>C=CC[CH:1](Cl)[O:2]O[OH:3]
broken C1–H4; formed C1–O2, H4–O3
Ea = 107 ± 9 kJ/mol, ΔE = -196 ± 4 kJ/mol

CC(Cl)[C:1](C)=[O:2].[O+](=[O:3])[O-:4]>>CC(Cl)[C:1]1(C)[O:2][O:3]O[O:4]1
formed C1–O4, O2–O3
Ea = 79 ± 3 kJ/mol, ΔE = 25 ± 3 kJ/mol

CC(=O)[CH:1](C)Cl.[O+](=[O:2])[O-:3]>>CC(=O)[C:1](C)(Cl)[O:2]O[OH:3]
broken C1–H4; formed C1–O2, H4–O3
Ea = 92 ± 9 kJ/mol, ΔE = -197 ± 3 kJ/mol

FC(F)C[CH2:1]Cl.[O+](=[O:2])[O-:3]>>FC(F)C[CH:1](Cl)[O:2]O[OH:3]
broken C1–H4; formed C1–O2, H4–O3
Ea = 113 ± 9 kJ/mol, ΔE = -191 ± 3 kJ/mol

F[CH:1](F)CCCl.[O+](=[O:2])[O-:3]>>F[C:1](F)(CCCl)[O:2]O[OH:3]
broken C1–H4; formed C1–O2, H4–O3
Ea = 124 ± 9 kJ/mol, ΔE = -214 ± 3 kJ/mol

FC(F)[CH2:1]CCl.[O+](=[O:2])[O-:3]>>FC(F)[CH:1](CCl)[O:2]O[OH:3]
broken C1–H4; formed C1–O2, H4–O3
Ea = 127 ± 9 kJ/mol, ΔE = -171 ± 3 kJ/mol

C[CH2:1][Cl:2].OO[CH:4]=[O:3]>>C[CH2:1][O:3][CH:4](OO)[Cl:2]
broken C1–Cl2; formed C1–O3, Cl2–C4
Ea = 287 ± 2 kJ/mol, ΔE = 30 ± 2 kJ/mol

C[CH2:1]Cl.O=[CH:2][O:3]O>>C[CH:1](Cl)[CH:2]=O.O[OH:3]
broken C1–H4, C2–O3; formed C1–C2, H4–O3
Ea = 327 ± 2 kJ/mol, ΔE = 55 ± 2 kJ/mol

ClC[CH3:1].OO[CH:3]=[O:2]>>OO[CH:3]([CH2:1]CCl)[OH:2]
broken C1–H4; formed C1–C3, H4–O2
Ea = 341 ± 2 kJ/mol, ΔE = -13 ± 2 kJ/mol

C[CH:1](C(N)=[O:3])[Cl:2].c1ccc([OH:4])cc1>>C[CH:1](C(=[NH2+])[OH:3])[O:4]c1ccccc1.[Cl-:2]
broken C1–Cl2, O4–H5; formed C1–O4, O3–H5
Ea = 146 ± 4 kJ/mol, ΔE = 38 ± 4 kJ/mol

CC(Cl)[O:1][C:2](C)=O.c1ccc([OH:3])cc1>>CC(Cl)[OH:1].C[C:2](=O)[O:3]c1ccccc1
broken O1–C2, O3–H4; formed O1–H4, C2–O3
Ea = 173 ± 4 kJ/mol, ΔE = 11 ± 4 kJ/mol

C[C:2](=O)[NH:1]CCCl.c1ccc([OH:3])cc1>>C[C:2](=O)[O:3]c1ccccc1.ClCC[NH2:1]
broken N1–C2, O3–H4; formed N1–H4, C2–O3
Ea = 150 ± 4 kJ/mol, ΔE = 35 ± 4 kJ/mol

CC(=O)N[CH2:1]CCl.Oc1c[cH:3]cc[cH:2]1>>CC(=O)N[C@H:1](CCl)[C@@H:2]1C=C[CH2:3]C=C1O
broken C1–H4; formed C1–C2, H4–C3
Ea = 339 ± 4 kJ/mol, ΔE = 40 ± 4 kJ/mol

CC(Cl)C[C:1]#[CH:2].c1cc[cH:4]c([OH:3])c1>>C[C@@H](Cl)C[C:1](=[CH2:2])[C@H:4]1C=CC=CC1=[O:3]
broken O3–H5; formed C1–C4, C2–H5
Ea = 142 ± 4 kJ/mol, ΔE = -78 ± 4 kJ/mol

CC(Cl)C[C:1]#[CH:2].c1cc[cH:4]c([OH:3])c1>>C[C@@H](Cl)C[C:1](=[CH2:2])[C@@H:4]1C=CC=CC1=[O:3]
broken O3–H5; formed C1–C4, C2–H5
Ea = 147 ± 4 kJ/mol, ΔE = -71 ± 4 kJ/mol

CC(Cl)C[C:1]#[CH:2].c1cc[cH:4]c([OH:3])c1>>C[C@@H](Cl)C/[CH:1]=[CH:2]/[C@@H:4]1C=CC=CC1=[O:3]
broken O3–H5; formed C1–H5, C2–C4
Ea = 156 ± 4 kJ/mol, ΔE = -70 ± 4 kJ/mol

CC(Cl)C[C:1]#[CH:2].Oc1c[cH:3]cc[cH:4]1>>C[C@@H](Cl)C[C:1]1=[CH:2][C@@H:4]2C=C[C@H:3]1C=C2O
formed C1–C3, C2–C4
Ea = 172 ± 4 kJ/mol, ΔE = -18 ± 4 kJ/mol

Cl[CH2:2][CH3:1].[CH2:3]=[PH:4]>>Cl[CH:2]=[CH2:1].[CH3:3][PH2:4]
broken C1–H5, C2–H6; formed H5–P4, H6–C3
Ea = 157 ± 1 kJ/mol, ΔE = 4 ± 1 kJ/mol

ClC[CH3:1].[CH2:2]=[PH:3]>>ClC[CH2:1][PH:3][CH3:2]
broken C1–H4; formed C1–P3, H4–C2
Ea = 303 ± 2 kJ/mol, ΔE = -114 ± 1 kJ/mol

ClCCc1c[cH:1]c(Cl)c[cH:2]1.[CH2:3]=[PH:4]>>ClCCC1=C[C@H:1]2C(Cl)=C[C@@H:2]1[CH2:3][PH:4]2
formed C1–P4, C2–C3
Ea = 86 ± 4 kJ/mol, ΔE = -37 ± 4 kJ/mol

ClC[CH2:1]c1ccc(Cl)c[cH:2]1.[CH2:3]=[PH:4]>>ClC/[CH:1]=C1/C=CC(Cl)=C[CH:2]1[PH:4][CH3:3]
broken C1–H5; formed C2–P4, H5–C3
Ea = 114 ± 4 kJ/mol, ΔE = -1 ± 4 kJ/mol

Clc1ccc(C[CH2:1][Cl:2])cc1.[CH2:3]=[PH:4]>>Clc1ccc(C[CH2:1][CH2:3][PH:4][Cl:2])cc1
broken C1–Cl2; formed C1–C3, Cl2–P4
Ea = 250 ± 4 kJ/mol, ΔE = -179 ± 4 kJ/mol